Loss of ammonia: 12 computed examples (gas phase, no zero-point energy; closed-shell steps only; ±0.02 eV)

barrier in eV
CCB(C)C(C)CN → C=C(C)B(C)CC.N: 2.23
N/C(O)=C(/C=O)CO → N.O=C=C(C=O)CO: 2.30
CC(CSN)C(N)=O → CC1CSNC1=O.N: 2.31
C[C@H](N)[C@@](C)(O)P → CC(=O)C(C)P.N: 2.48
CC(SC(=O)F)C(C)(N)N → CC(=N)C(C)SC(=O)F.N: 2.58
CC[C@]1(N)C[C@H](C=N)[C@H]1F → CCC1=C[C@H](C=N)[C@H]1F.N: 3.03
C=NCCC(C)(N)CC → C=NC/C=C(\C)CC.N: 3.12
C[C@H](N)[C@@](C)(O)P → C=CC(C)(O)P.N: 3.13
CCC(C)(N)SC(C)C → C=C(CC)SC(C)C.N: 3.21
N[C@H]1C=C[C@@H](CF)CC1 → FCC1C=CC=CC1.N: 3.21
CNCC(N)SC → CN/C=C/SC.N: 3.25
CC(CSN)C(N)=O → CC(=C=O)CSN.N: 3.43